Calculated reactions (electronic energies, gas phase; relative to separate molecules; ±4 kJ/mol)

Reactions of FC1=C2CC12F.NOC1(Cl)CC1
- N=C1CC(F)=C1F.OC1(Cl)CC1: barrier 5 kJ/mol